Computed reactions and their energies (electronic energies, gas phase; products apart; closed-shell steps only; from a machine-learned potential)

C=CC(C=O)CO

| product | reaction energy (kcal/mol) |
|---|---|
| C=C/C=C\O.C=O | 24.6 ± 0.3 |
| C=C/C=C/O.C=O | 24.3 ± 0.3 |
| C/C=C/C=O.C=O | 14.8 ± 0.3 |
| C/C=C\C=O.C=O | 17.4 ± 0.3 |
| C=C[C@@H]1CO[C@@H]1O | 12.8 ± 0.3 |
| C=C[C@@H]1CO[C@H]1O | 12.7 ± 0.3 |
| C=CC(=C)C=O.O | 7.5 ± 0.3 |
| C=C/C(=C/O)CO | 1.9 ± 0.3 |
| OC[C@@H]1[C@H]2CO[C@@H]12 | 36.3 ± 0.3 |
| C[C@@H]1OC[C@H]1C=O | 7.8 ± 0.3 |
| C[C@@H]1OC[C@@H]1C=O | 8.3 ± 0.3 |
| C=CCC=O.C=O | 21.3 ± 0.3 |

O=CC/C=C\Cl

| product | reaction energy (kcal/mol) |
|---|---|
| C=CC(Cl)C=O | 2.5 ± 0.4 |
| O/C=C/C=C\Cl | 2.9 ± 0.4 |
| O=C[C@@H]1C[C@H]1Cl | 5.3 ± 0.4 |
| ClC1CC=CO1 | -3.9 ± 0.4 |
| ClC1C=CCO1 | -2.5 ± 0.4 |
| C=C(Cl)CC=O | -0.1 ± 0.4 |

COCC(C=O)/C=C\N

| product | reaction energy (kcal/mol) |
|---|---|
| COC[C@@H]1C=CN[C@@H]1O | -3.6 ± 0.6 |
| COC/C(=C/O)CC=N | 3.4 ± 0.6 |

N#Cc1ccc(C(C=O)/C=C/C(=O)O)cc1

| product | reaction energy (kcal/mol) |
|---|---|
| N#C[C@]12C=C[C@]3(C=C1)[C@@H]([C@H]2C(=O)O)[C@H]3C=O | 68.9 ± 1.1 |